Computed activation energies (gas phase, no zero-point energy; relative to separate molecules; ±0.6 kcal/mol)

From CN/C=C(\C=O)CO

| product | barrier (kcal/mol) |
|---|---|
| C/N=C/C(=C\O)CO | 8.5 |
| C/N=C/C(C=O)CO | 62.3 |
| C=O.CN/C=C/C=O | 80.2 |
| CO/C=C(\C=N)CO | 82.6 |

From CC(=C=O)CP(C)C

| product | barrier (kcal/mol) |
|---|---|
| CC12CP1(C)(C)C2=O | 12.4 |
| C=C(C)C=O.C=PC | 55.4 |
| CC(=O)C1(C)CP1C | 61.3 |
| CC1=C(OP(C)C)C1 | 86.6 |
| CC1=C(O)C1P(C)C | 95.0 |
| CP(C)CC1=C(O)C1 | 96.0 |

From C/C=C(/C)NP.N=NC(=S)C=O

| product | barrier (kcal/mol) |
|---|---|
| C=C[C@](C)(NP)[C@@H](O)C(=S)N=N | 21.8 |